Easiest reactions found, calculated (gas phase, electronic energies; reactants and products apart; closed-shell steps only; machine-learned potential)

C=NC1=C2CC2C=CC1

| product | barrier (kcal/mol) | reaction energy (kcal/mol) |
|---|---|---|
| C=N[C@]12C[C@H]1C=CC2=C | 23.3 ± 2.1 | -18.0 ± 0.6 |
| C/N=C1/CC=CC2C=C12 | 47.6 ± 0.6 | +10.4 ± 0.6 |
| C=N[C@]12C[C@H]1C[C@@H]1C=C12 | 75.1 ± 0.6 | +28.5 ± 0.6 |

* * *

C=C(S)O/C(=C\C)C(O)=C=S

| product | barrier (kcal/mol) | reaction energy (kcal/mol) |
|---|---|---|
| C=C=S.CCC(=O)C(O)=C=S | 23.6 ± 0.8 | -2.9 ± 0.8 |
| C=C([S-])O/C(=C\C)C(=[OH+])C=S | 29.8 ± 2.1 | -1.1 ± 2.1 |
| C=C1O/C(=C(\O)C=S)C(C)S1 | 41.9 ± 2.1 | -37.8 ± 0.8 |

* * *

CC1(Cl)CC=C(Cl)C1

| product | barrier (kcal/mol) | reaction energy (kcal/mol) |
|---|---|---|
| CC1=CC=C(Cl)C1.Cl | 51.3 ± 0.6 | +15.1 ± 0.6 |
| CC1=CC(Cl)=CC1.Cl | 51.3 ± 0.6 | +14.8 ± 0.6 |
| C=C1CC=C(Cl)C1.Cl | 51.9 ± 0.6 | +20.6 ± 0.6 |
| C[C@H]1CC(Cl)=C[C@H]1Cl | 65.4 ± 0.6 | +0.9 ± 0.6 |
| C[C@H]1CC=C(Cl)[C@H]1Cl | 67.3 ± 0.6 | +1.9 ± 0.6 |
| ClCC1CC=C(Cl)C1 | 70.7 ± 0.6 | +2.8 ± 0.6 |
| Cl[C@@]12CC[C@@](Cl)(C1)C2 | 76.6 ± 2.1 | +9.2 ± 0.6 |
| C[C@]1(Cl)C[C@@H]2[C@H](Cl)[C@@H]21 | 80.9 ± 0.6 | +31.4 ± 0.6 |

* * *

C[C@H]1N[C@@H]2CN12

| product | barrier (kcal/mol) | reaction energy (kcal/mol) |
|---|---|---|
| C/C=N/CC=N | 18.4 ± 0.4 | -30.2 ± 0.5 |
| C1=NC1.CC=N | 46.4 ± 0.5 | +14.7 ± 0.4 |

* * *

CCNCC[C@H](C)[C@H]1CS1

| product | barrier (kcal/mol) | reaction energy (kcal/mol) |
|---|---|---|
| CCNCCC(C)/C=C\S | 57.3 ± 2.1 | +4.4 ± 0.7 |
| C=C(S)C(C)CCNCC | 60.6 ± 2.1 | +2.8 ± 0.7 |
| CCNCC/C(C)=C/CS | 62.5 ± 0.7 | +3.5 ± 0.7 |
| CCNCCC(C)CC=S | 74.3 ± 2.1 | +2.4 ± 0.7 |

* * *

Cl[C@]12CCSS[C@@H]1CCO2

| product | barrier (kcal/mol) | reaction energy (kcal/mol) |
|---|---|---|
| C1=C2OCCC2SSC1.Cl | 44.2 ± 0.7 | +19.6 ± 0.7 |
| Cl[C@]12CCO[C@@H]1CCSS2 | 66.6 ± 0.7 | +6.4 ± 0.7 |
| S=C1CCOC1(Cl)CCS | 68.6 ± 2.1 | +20.0 ± 0.7 |
| S=CC[C@]1(Cl)OCC[C@H]1S | 76.6 ± 0.7 | +23.2 ± 0.7 |
| OCCC1SSCC=C1Cl | 87.8 ± 0.7 | +17.8 ± 0.7 |
| OCCC1=C(Cl)CCSS1 | 92.3 ± 0.7 | +13.8 ± 0.7 |
| C=C[C@H]1SSCC[C@@]1(O)Cl | 99.8 ± 0.7 | +9.1 ± 0.7 |

* * *

BC(C)(C)CCl.C=C(N)C(=C)F

| product | barrier (kcal/mol) | reaction energy (kcal/mol) |
|---|---|---|
| C=C(N)C(F)CBC(C)(C)CCl | -2.7 ± 0.8 | -34.6 ± 0.8 |
| C/C(N)=C(/F)CBC(C)(C)CCl | 15.7 ± 0.8 | -35.9 ± 0.8 |

* * *

C[C@]1(F)CC[C@H](SN)O1

| product | barrier (kcal/mol) | reaction energy (kcal/mol) |
|---|---|---|
| C=C1CCC(SN)O1.F | 50.3 ± 0.6 | +23.1 ± 0.6 |
| CC1=CCC(SN)O1.F | 50.9 ± 0.6 | +20.2 ± 0.6 |
| CC1(F)CCC(=S)O1.N | 60.1 ± 0.6 | -2.3 ± 0.6 |
| C=C(F)CCC(O)SN | 75.7 ± 0.6 | +21.2 ± 0.6 |